COCc1ccc(Cl)cc1 with 5 partners: lowest computed barriers found (electronic energies, gas phase; reactants and products apart; machine-learned potential, ±0.8 kcal/mol)

| partner | products | barrier (kcal/mol) | reaction energy (kcal/mol) |
|---|---|---|---|
| phosphaethene | COCC1=C[C@@H]2CP[C@H]1C=C2Cl | 18.4 | -9.1 |
| methylborane | CBC1C=C(COC)CC=C1Cl | 37.6 | -3.3 |
| hydrogen bromide | COC[C@]1(Br)C=C[C@H](Cl)C=C1 | 39.5 | 13.2 |
| hydrogen chloride | CO.ClCc1ccc(Cl)cc1 | 41.2 | -1.7 |
| hydrogen cyanide | COCC1=C[C@@H]2C=N[C@H]1C=C2Cl | 44.6 | 22.7 |